Calculated reaction path (gas phase, no zero-point energy; ±0.6 kcal/mol)

CCN(S)C(C)CNC → C=C.CNCC(C)NS (loss of ethylene)

25
reactant, positions in Å
C -0.142 -2.148 2.282
C -0.191 -0.937 1.368
N 0.118 -1.279 -0.020
S 1.709 -1.781 -0.283
C -0.461 -0.388 -1.037
C -1.947 -0.684 -1.205
C -0.251 1.099 -0.768
N 1.154 1.454 -0.655
C 1.332 2.883 -0.448
H -0.398 -1.854 3.299
H -0.850 -2.903 1.946
H 0.852 -2.587 2.290
H -1.200 -0.524 1.381
H 0.486 -0.155 1.733
H 2.385 -0.642 -0.013
H 0.047 -0.645 -1.968
H -2.512 -0.414 -0.313
H -2.355 -0.116 -2.040
H -2.094 -1.745 -1.395
H -0.763 1.667 -1.562
H -0.741 1.375 0.170
H 1.632 1.176 -1.503
H 0.841 3.498 -1.213
H 2.393 3.124 -0.435
H 0.913 3.157 0.520

25
transition state, 74.8 kcal/mol above the reactant
C -0.454 -2.090 2.267
C 0.019 -0.805 1.710
N 0.271 -1.234 0.180
S 1.946 -1.626 -0.184
C -0.463 -0.495 -0.893
C -1.949 -0.812 -0.791
C -0.238 1.010 -0.831
N 1.160 1.401 -0.946
C 1.342 2.823 -0.690
H -1.451 -2.056 2.696
H -0.211 -2.202 0.567
H 0.257 -2.602 2.907
H -0.736 -0.023 1.664
H 0.970 -0.392 2.039
H 2.330 -0.341 -0.237
H -0.075 -0.883 -1.837
H -2.367 -0.459 0.150
H -2.480 -0.323 -1.607
H -2.122 -1.883 -0.854
H -0.866 1.470 -1.608
H -0.606 1.385 0.124
H 1.487 1.185 -1.880
H 0.709 3.463 -1.315
H 2.383 3.093 -0.856
H 1.103 3.027 0.353

25
product, 20.1 kcal/mol relative to the reactant
C -0.525 -2.767 2.971
C 0.006 -1.706 3.576
N 0.278 -0.334 0.469
S 1.815 -1.054 0.295
C -0.504 -0.142 -0.756
C -1.979 -0.254 -0.407
C -0.224 1.221 -1.369
N 1.180 1.431 -1.671
C 1.401 2.683 -2.371
H -1.532 -3.097 3.188
H -0.231 -0.869 1.160
H 0.039 -3.339 2.246
H -0.551 -1.133 4.303
H 1.012 -1.380 3.350
H 2.544 0.068 0.365
H -0.245 -0.915 -1.490
H -2.229 0.452 0.386
H -2.600 -0.032 -1.273
H -2.223 -1.258 -0.059
H -0.860 1.330 -2.263
H -0.533 1.991 -0.656
H 1.523 0.659 -2.231
H 0.797 2.790 -3.283
H 2.451 2.774 -2.640
H 1.151 3.512 -1.709

Changing bonds at start, saddle and product (Å; atoms numbered as listed): C1–H11 1.09, 1.72, 2.64; C2–N3 1.46, 1.61, 3.41; N3–H11 2.73, 1.15, 1.01